Loss of isocyanic acid: 8 computed examples (gas phase, no zero-point energy; products apart; closed-shell steps only; from a machine-learned potential)

barrier, reaction energy in kcal/mol
- CC1(N=C=O)CSC1 → CC1=CSC1.N=C=O: 70.0 ± 0.6, 19.8 ± 0.6
- COOC/C=C/CC(N)=O → C=CCCOOC.N=C=O: 59.8 ± 0.7, 16.9 ± 0.7
- CCN(C)CC(C)C(N)=O → CCCN(C)CC.N=C=O: 89.7 ± 0.7, 19.9 ± 0.7
- CSN=C=O → C=S.N=C=O: 66.3 ± 0.4, 11.8 ± 0.3
- CC1=C(C(O)OC#N)CC1 → CC1=C(C=O)CC1.N=C=O: 11.7 ± 0.7, -14.9 ± 0.7
- [N-]=[N+]=NC/C=C/CC(N)=O → C=CCCN=[N+]=[N-].N=C=O: 59.9 ± 0.7, 17.1 ± 0.7
- COOC/C=C/CC(N)=O → C/C=C/COOC.N=C=O: 86.5 ± 0.7, 15.2 ± 0.7
- CC1(N=C=O)CSC1 → C=C1CSC1.N=C=O: 64.8 ± 0.6, 22.4 ± 0.6